Isomers, calculated energies in kJ/mol (electronic energies, gas phase; best shapes found; machine-learned potential)

isomer,energy
CN/C(C#CC(=N)N)=C\F,0
CNC(=C\F)/C=C1N=C/1N,60 ± 3
CNC1=C=C=C(N)NC1F,141 ± 3
C/[NH+]=C(\C#CC(=N)[NH-])CF,201 ± 3
CNC1=C=C=C([NH-])[NH2+]C1F,278 ± 3

---

isomer,energy
CC(C)C(CO)CC=N,0
C=C(C)C(CO)CCN,13 ± 3
CC1(C)OCC1CCN,34 ± 3

---

isomer,energy
N#CC(O)C(=O)F,0
N#CC(=O)C(O)F,44 ± 2
N#CC(O)(F)C=O,53 ± 2
N#C[C@@]1(O)O[C@H]1F,123 ± 2

---

isomer,energy
C=C1SCC(SN)C1(C)C,0
C=C(SN)C(C)(C)C(C)=S,68 ± 3
C=C(S)C(C)(C)C(=C)SN,87 ± 3
C=C(SN)[C@@]1(C)C[C@]1(C)S,102 ± 3
CC(=S)C(C)(C)C(C)=S=N,135 ± 3

---

isomer,energy
CC(O)(Cl)C(F)=C=C=S,0
CC(=O)C(Cl)=C=C(F)S,3 ± 3
CC(=O)C(F)=C=C(S)Cl,3 ± 3
CC(=O)C(F)(Cl)C#CS,11 ± 3

---

isomer,energy
CCC1N/C1=C(/N)Cl,0
CC[C@@H]1[C@@H]2N1[C@@]2(N)Cl,8 ± 2
CC/C=C(/[NH-])C(=[NH2+])Cl,88 ± 9